Lowest calculated barriers found (electronic energies, gas phase; products apart; ±0.6 kcal/mol)

**CNC[C@@H](C=N)[C@@H](C)CF**
- C=NC.CC(/C=C/N)CF: Ea = 40.2 kcal/mol, reaction energy 19.0 kcal/mol
- C=CCF.CNC/C=C/N: Ea = 56.7 kcal/mol, reaction energy 26.5 kcal/mol
- [CH2-][NH+]1CC(C(C)CF)C1N: Ea = 60.6 kcal/mol, reaction energy 58.3 kcal/mol
- CNC/C(=C\N)C(C)CF: Ea = 66.5 kcal/mol, reaction energy -2.9 kcal/mol  ([1,3] hydrogen shift)


**O=C1[SiH2]CCC1(F)S**
- O[C@@]12[SiH2]CC[C@]1(F)S2: Ea = 31.7 kcal/mol, reaction energy 0.2 kcal/mol
- FC1(S)CC[SiH2]1.[C-]#[O+]: Ea = 46.5 kcal/mol, reaction energy 15.3 kcal/mol  (loss of carbon monoxide)
- F.O=C1[SiH2]CCC1=S: Ea = 49.0 kcal/mol, reaction energy 14.3 kcal/mol  (loss of hydrogen fluoride)
- O=C[SiH2]CCC(F)=S: Ea = 52.6 kcal/mol, reaction energy 12.9 kcal/mol
- O=C1SC1(F)CC[SiH3]: Ea = 53.7 kcal/mol, reaction energy 17.7 kcal/mol
- O=C[SiH2]C/C=C(\F)S: Ea = 69.2 kcal/mol, reaction energy 21.3 kcal/mol
- OC1=[SiH]CCC1(F)S: Ea = 75.3 kcal/mol, reaction energy 26.6 kcal/mol  ([1,3] hydrogen shift)
- CC[SiH2]C(=O)C(F)=S: Ea = 85.3 kcal/mol, reaction energy 13.6 kcal/mol